Computed reactions, easiest found (gas phase, electronic energies; relative to separate molecules; from a machine-learned potential, ±1.8 kJ/mol)

{
 "reactant": "C=CCN=C.S",
 "reactions_kj_mol": [
  {
   "product": "C=CCNCS",
   "barrier": 102,
   "reaction_energy": -76,
   "type": "addition"
  },
  {
   "product": "C=NCC(C)S",
   "barrier": 186,
   "reaction_energy": -102,
   "type": "addition"
  },
  {
   "product": "CC1CN1CS",
   "barrier": 194,
   "reaction_energy": -44
  },
  {
   "product": "C=NCCCS",
   "barrier": 204,
   "reaction_energy": -89,
   "type": "addition"
  },
  {
   "product": "CN1CC1CS",
   "barrier": 228,
   "reaction_energy": -42
  }
 ]
}